Easiest reactions found, calculated (gas phase, electronic energies; relative to separate molecules; products apart, ions in contact; closed-shell steps only)

{
 "reactant": "Cc1ccc(C(O)(O)CP(C)C)cc1",
 "reactions_kj_mol": [
  {
   "product": "Cc1ccc(C(=O)CP(C)C)cc1.O",
   "reaction_energy": 26,
   "barrier": 210,
   "error": 4,
   "type": "loss of water"
  }
 ]
}
{
 "reactant": "C=C1C2=C(C)CCNC12",
 "reactions_kj_mol": [
  {
   "product": "C=C1[C@H]2N3CC[C@H](C)[C@]123",
   "reaction_energy": 47,
   "barrier": 287,
   "error": 3
  }
 ]
}
{
 "reactant": "FC(F)(F)On1cccc1",
 "reactions_kj_mol": [
  {
   "product": "FC(F)(F)OC1C=CC=N1",
   "reaction_energy": -100,
   "barrier": 180,
   "error": 3,
   "type": "[1,5] shift of a group"
  }
 ]
}
{
 "reactant": "CN(C)C(C)(O)O",
 "reactions_kj_mol": [
  {
   "product": "CC(=O)O.CNC",
   "reaction_energy": -2,
   "barrier": 135,
   "error": 2,
   "type": "loss of dimethylamine"
  },
  {
   "product": "CC(=O)N(C)C.O",
   "reaction_energy": -22,
   "barrier": 137,
   "error": 2,
   "type": "loss of water"
  },
  {
   "product": "C=C(O)O.CNC",
   "reaction_energy": 110,
   "barrier": 288,
   "error": 2,
   "type": "loss of dimethylamine"
  },
  {
   "product": "C.CN(C)C(=O)O",
   "reaction_energy": -56,
   "barrier": 289,
   "error": 2,
   "type": "loss of methane"
  }
 ]
}
{
 "reactant": "CC1=C(C)C1=S.SC(Cl)C1=CC1",
 "reactions_kj_mol": [
  {
   "product": "CC1=C2S[C@]3([C@H](S)Cl)C[C@@H]3[C@@]12C",
   "reaction_energy": -156,
   "barrier": 52,
   "error": 4,
   "type": "[4+2] cycloaddition"
  },
  {
   "product": "CC1=C(C)C1(S)SC(Cl)C1=CC1",
   "reaction_energy": -49,
   "barrier": 130,
   "error": 4,
   "type": "addition"
  }
 ]
}
{
 "reactant": "C=C(F)C(CC)C(=O)F",
 "reactions_kj_mol": [
  {
   "product": "C/C(F)=C\\C(=O)F.C=C",
   "reaction_energy": 91,
   "barrier": 231,
   "error": 3,
   "type": "loss of ethylene"
  },
  {
   "product": "C/C(F)=C/C(=O)F.C=C",
   "reaction_energy": 97,
   "barrier": 244,
   "error": 3,
   "type": "loss of ethylene"
  },
  {
   "product": "C=C(F)C(=C=O)CC.F",
   "reaction_energy": 113,
   "barrier": 254,
   "error": 3,
   "type": "loss of hydrogen fluoride"
  },
  {
   "product": "C=C.C=C(F)/C=C(/O)F",
   "reaction_energy": 198,
   "barrier": 277,
   "error": 3,
   "type": "loss of ethylene"
  },
  {
   "product": "CC[C@]1(C(=O)F)C[C@@H]1F",
   "reaction_energy": 27,
   "barrier": 292,
   "error": 3
  },
  {
   "product": "C=C=C(CC)C(=O)F.F",
   "reaction_energy": 90,
   "barrier": 295,
   "error": 3,
   "type": "loss of hydrogen fluoride"
  },
  {
   "product": "CC[C@]1(C(=O)F)C[C@H]1F",
   "reaction_energy": 35,
   "barrier": 311,
   "error": 3
  },
  {
   "product": "C#CC(CC)C(=O)F.F",
   "reaction_energy": 116,
   "barrier": 320,
   "error": 3,
   "type": "loss of hydrogen fluoride"
  },
  {
   "product": "CCC1=C(F)COC1F",
   "reaction_energy": 51,
   "barrier": 322,
   "error": 9
  },
  {
   "product": "C=C(F)/C(CC)=C(/O)F",
   "reaction_energy": 86,
   "barrier": 329,
   "error": 3,
   "type": "[1,3] hydrogen shift"
  },
  {
   "product": "C#CF.CC/C=C(\\O)F",
   "reaction_energy": 330,
   "barrier": 397,
   "error": 3
  }
 ]
}
{
 "reactant": "FC1=C(Cl)[SiH2]C=N1",
 "reactions_kj_mol": [
  {
   "product": "FC1=NC[SiH]=C1Cl",
   "reaction_energy": 47,
   "barrier": 136,
   "error": 2,
   "type": "[1,5] hydrogen shift"
  },
  {
   "product": "FC1=NC=[SiH]C1Cl",
   "reaction_energy": 85,
   "barrier": 183,
   "error": 2,
   "type": "[1,5] hydrogen shift"
  },
  {
   "product": "[C-]#[N+]/C(F)=C(\\[SiH3])Cl",
   "reaction_energy": 97,
   "barrier": 304,
   "error": 2
  },
  {
   "product": "FC1=C(Cl)[SiH2][C]N1",
   "reaction_energy": 161,
   "barrier": 349,
   "error": 2,
   "type": "[1,2] hydrogen shift"
  }
 ]
}
{
 "reactant": "ON[C@]1(OO)N[C@@H]1SCl",
 "reactions_kj_mol": [
  {
   "product": "O=C(NO)/[NH+]=C/SCl.[OH-]",
   "reaction_energy": -91,
   "barrier": 107,
   "error": 9,
   "type": "loss of hydroxide"
  },
  {
   "product": "ON[C-](/[NH+]=C\\SCl)OO",
   "reaction_energy": 42,
   "barrier": 145,
   "error": 3,
   "type": "ring opening"
  }
 ]
}
{
 "reactant": "C[C@H]1CCO[C@]1(Cl)C#CN",
 "reactions_kj_mol": [
  {
   "product": "CC(CC=O)C(Cl)=C=CN",
   "reaction_energy": -9,
   "barrier": 226,
   "error": 3
  },
  {
   "product": "C[C@H]1CCO[C@]1(Cl)C=C=N",
   "reaction_energy": -60,
   "barrier": 311,
   "error": 3
  }
 ]
}
{
 "reactant": "CNN(C)/C(P)=C/CN",
 "reactions_kj_mol": [
  {
   "product": "C/N=C(\\P)CCN.C=N",
   "reaction_energy": -37,
   "barrier": 165,
   "error": 3
  },
  {
   "product": "C/N=C(/P)CCN.C=N",
   "reaction_energy": -26,
   "barrier": 171,
   "error": 3
  }
 ]
}
{
 "reactant": "NCCC(O)(O)[N+](=O)[O-]",
 "reactions_kj_mol": [
  {
   "product": "NCCC(=O)O.O=NO",
   "reaction_energy": -6,
   "barrier": 57,
   "error": 3
  },
  {
   "product": "NCC=C(O)O.O=NO",
   "reaction_energy": 81,
   "barrier": 146,
   "error": 3
  }
 ]
}
{
 "reactant": "C[C@H]1C[C@@]1(C)N=O",
 "reactions_kj_mol": [
  {
   "product": "C=CC/C(C)=N\\O",
   "reaction_energy": -77,
   "barrier": 109,
   "error": 2
  }
 ]
}